Lowest calculated barriers found (gas phase, electronic energies; closed-shell steps only; machine-learned potential, ±0.02 eV)

{"reactant": "O=C1SCOC12CC2", "reactions_ev": [{"product": "O=CC1(OC=S)CC1", "reaction_energy": 0.67, "barrier": 3.25}, {"product": "O[C@]12SCO[C@@]13C[C@H]32", "reaction_energy": 2.06, "barrier": 3.4}, {"product": "C=CC1=C(O)SCO1", "reaction_energy": 0.62, "barrier": 3.46}, {"product": "O=C=C1CCSCO1", "reaction_energy": 0.61, "barrier": 3.64}, {"product": "O=C(SCO)C1=CC1", "reaction_energy": 1.54, "barrier": 3.8}, {"product": "O[C@]12S[C@H]1OC21CC1", "reaction_energy": 1.88, "barrier": 5.06}]}


{"reactant": "CC(=O)C1=CPC1", "reactions_ev": [{"product": "C=C(C=P)C(C)=O", "reaction_energy": 0.16, "barrier": 1.13, "type": "ring opening"}, {"product": "C/C(O)=C1\\C=PC1", "reaction_energy": 0.19, "barrier": 2.58, "type": "[1,5] hydrogen shift"}, {"product": "C=C(O)C1=CPC1", "reaction_energy": 0.43, "barrier": 2.96, "type": "[1,3] hydrogen shift"}]}